Calculated reactions, lowest barriers found (electronic energies, gas phase; relative to separate molecules; ±0.8 kcal/mol)

Start: COC1C=NC1.N=C(O)CCl

| product | barrier (kcal/mol) | reaction energy (kcal/mol) | kind |
|---|---|---|---|
| CO[C@H]1C=N[C@H]1[C@](N)(O)CCl | 42.0 | -13.9 | addition |

Start: C=C(C)C=O.CC(Cl)OC=N

| product | barrier (kcal/mol) | reaction energy (kcal/mol) | kind |
|---|---|---|---|
| C=C(C=O)C[C@H](N)O[C@H](C)Cl | 42.5 | -11.5 | addition |
| C/C(=C/O)CC(=N)OC(C)Cl | 45.8 | -18.6 | addition |
| C=C(C)[C@H](O)/N=C\O[C@@H](C)Cl | 45.8 | -4.7 | addition |
| CC(C)=COC(=N)OC(C)Cl | 55.1 | -14.6 | addition |
| C/C(=C/O)CCC(Cl)OC=N | 57.8 | -10.5 | addition |
| C[C@H](Cl)O[C@](C)(C=O)CC=N | 66.9 | -10.2 |  |
| C[C@H](C=O)C[C@](C)(Cl)OC=N | 77.8 | -18.0 | addition |